Lowest calculated barriers found (gas phase, electronic energies; reactants and products apart; closed-shell steps only; ±0.6 kcal/mol)

# CC[C@@H]1CN[C@H](C)O1
- C/C=N/CC(O)CC: activation energy 59.1 kcal/mol; reaction energy 5.6 kcal/mol
- C/C=N\CC(O)CC: activation energy 59.3 kcal/mol; reaction energy 9.1 kcal/mol
- C=CNCC(O)CC: activation energy 61.1 kcal/mol; reaction energy 11.8 kcal/mol
- C/C=C/CNC(C)O: activation energy 69.7 kcal/mol; reaction energy 11.8 kcal/mol
- CC[C-]1C[NH2+]C(C)O1: activation energy 84.4 kcal/mol; reaction energy 74.1 kcal/mol  (hydrogen shift)
- C.CCC1CN=CO1: activation energy 87.4 kcal/mol; reaction energy 7.6 kcal/mol  (loss of methane)
- C/C=N/C.CCC=O: activation energy 94.0 kcal/mol; reaction energy 22.5 kcal/mol
- C[C@H]1[C@@H](O)CN[C@@H]1C: activation energy 99.3 kcal/mol; reaction energy -0.3 kcal/mol


# CB1OCNC(C)=C1C
- C=N/C(C)=C(/C)B(C)O: activation energy 58.3 kcal/mol; reaction energy 10.7 kcal/mol
- C=C1[NH2+]CO[B-](C)=C1C: activation energy 73.8 kcal/mol; reaction energy 45.8 kcal/mol  ([1,3] hydrogen shift)
- C[B-]1=C(C)C(C)[NH+]=CO1: activation energy 75.7 kcal/mol; reaction energy 32.5 kcal/mol  (hydrogen shift)
- C=C1B(C)OCN=C1C.[H][H]: activation energy 102.5 kcal/mol; reaction energy 31.9 kcal/mol  (loss of hydrogen)


# CC1=C(N)OC1.N/C=C(/Cl)CN
- C[C@@H]1CO[C@@]1(N)N/C=C(/Cl)CN: activation energy 37.2 kcal/mol; reaction energy -28.6 kcal/mol  (addition)
- CC1(C(Cl)(CN)CN)COC1=N: activation energy 39.6 kcal/mol; reaction energy -40.2 kcal/mol  (addition)
- C=C1CO[C@@]1(N)[C@H](N)[C@H](Cl)CN: activation energy 41.1 kcal/mol; reaction energy -23.8 kcal/mol  (addition)